Isomers, calculated energies in kcal/mol (electronic energies, gas phase; best shapes found)

| isomer | energy |
|---|---|
| COC(=O)/C=C\SC | 0.0 |
| CO/C(O)=C/C1CS1 | 22.4 ± 0.6 |
| COC(=CC=S)OC | 28.4 ± 0.6 |
| COC(O)=C=CSC | 41.4 ± 0.6 |
| COC1=CC(SC)O1 | 41.6 ± 0.6 |

| isomer | energy |
|---|---|
| CC1COC1=O | 0.0 |
| C=CC(=O)OC | 2.4 ± 0.2 |
| COC1=CCO1 | 44.5 ± 0.2 |
| C=C=C(O)OC | 46.4 ± 0.2 |
| COC1(O)C=C1 | 61.4 ± 0.2 |

| isomer | energy |
|---|---|
| O=C1C[C@H]2CNC[C@@H]1C2 | 0.0 |
| C[C@]12CC(=O)[C@H](CN1)C2 | 2.7 ± 0.6 |
| C=NCC1CCCC1=O | 14.3 ± 0.6 |
| OC1=C[C@H]2CNC[C@@H]1C2 | 18.7 ± 0.6 |
| O[C@]12C[C@@H]3C[C@H]1CN2C3 | 23.5 ± 0.6 |
| C=NCC1CC=C(O)C1 | 26.0 ± 0.6 |
| OC1=C2CNCC(C1)C2 | 43.2 ± 0.6 |

| isomer | energy |
|---|---|
| C=C=C=CC(=O)O | 0.0 |
| CC#CC1OC1=O | 19.6 ± 0.3 |
| CC1=C=CC(=O)O1 | 28.3 ± 2.0 |

| isomer | energy |
|---|---|
| C=C(C(=C=O)CC)C(C)Cl | 0.0 |
| C/C(=C1/C(=O)[C@H]1C)[C@@H](C)Cl | 24.2 ± 0.7 |
| C/C(Cl)=C(/C)C1=C(O)C1C | 34.0 ± 0.7 |

| isomer | energy |
|---|---|
| CO[C@]1(C)C[C@H](N)N=N1 | 0.0 |
| COC1(C)CC(N)=[NH+][N-]1 | 21.6 ± 0.6 |
| COC(C)(C)/N=N\C=N | 25.6 ± 0.6 |